Computed reactions, easiest found (gas phase, no zero-point energy; reactants and products apart; closed-shell steps only; from a machine-learned potential)

product, reaction energy, barrier (kcal/mol)

Start: O=C(/C=C\O)CC(F)(F)F
O=C/C=C(\O)CC(F)(F)F	0.9 ± 0.7	4.3 ± 0.7  ([1,5] hydrogen shift)
OC1C=C(CC(F)(F)F)O1	31.8 ± 0.7	55.2 ± 0.7  (ring closure (ring of 4))
F.O=C(C=C(F)F)/C=C\O	28.4 ± 0.7	81.5 ± 0.7  (loss of hydrogen fluoride)
O=C1[C@H](C(F)(F)F)[C@@H]1CO	41.9 ± 0.7	98.1 ± 2.1
O=C(/C=C\O)C(F)(F)CF	17.9 ± 0.7	109.6 ± 0.7

* * *

Start: C=C/C(=N\C(=C)C)OC
COC1=CCCC(C)=N1	-13.5 ± 0.6	31.9 ± 0.6  (ring closure (ring of 6))
C=C=C(N=C(C)C)OC	25.0 ± 0.6	48.9 ± 0.6  ([1,5] hydrogen shift)

* * *

Start: CSCC(=O)/C=C(\O)N(C)C
CSC/C(O)=C/C(=O)N(C)C	-3.6 ± 0.8	0.7 ± 0.8  ([1,5] hydrogen shift)
CN(C)C(=O)C=C=O.CSC	23.5 ± 0.8	64.0 ± 0.8
CS/C=C(/O)CC(=O)N(C)C	4.8 ± 0.8	73.3 ± 0.8

* * *

Start: CC[C@](N)(O)[C@H](Cl)OC
CCC(=O)C(Cl)OC.N	10.9 ± 0.6	42.5 ± 0.6  (loss of ammonia)
C/C=C(\N)C(Cl)OC.O	19.9 ± 0.6	56.8 ± 0.6  (loss of water)
CCC(=N)C(Cl)OC.O	15.0 ± 0.6	60.5 ± 0.6  (loss of water)
CC.COC(Cl)C(N)=O	1.8 ± 0.6	81.6 ± 0.6  (loss of ethane)

* * *

Start: CP(C)[C@@H]1[C@H]2C=C[C@H]21
CP(C)C1C=CC=C1	-47.5 ± 0.6	29.6 ± 2.2  (ring opening)
CP(C)/C=C1\C=CC1	-19.8 ± 0.6	60.3 ± 2.1
CP(C)C1=CCC=C1	-47.7 ± 0.6	68.2 ± 0.6

* * *

Start: CC1(C)C=NC=C(O)C1
CC1(C)C=C(O)C=NC1	1.3 ± 0.6	45.7 ± 0.6  ([1,5] hydrogen shift)
CC1=CN=CC(C)(O)C1	0.5 ± 0.6	58.6 ± 0.6  ([1,5] shift of a group)
CC1(C)C=NCC(=O)C1	-7.0 ± 0.6	59.6 ± 0.6  ([1,3] hydrogen shift)
CC1(C)C[C@]2(O)[C@@H]3[C@H]1N32	25.9 ± 0.6	64.5 ± 0.7
C[C@]12C[C@H](O)C=N[C@H]1C2	13.6 ± 0.6	66.5 ± 0.7
CC1(C)CN=CC(=O)C1	-7.2 ± 0.6	71.9 ± 2.1  ([1,5] hydrogen shift)
CC(C)(C)/C=N\C=C=O	21.5 ± 0.7	89.4 ± 0.6

* * *

Start: CS/C=C(/C=N)CF
CSC1NC=C1CF	17.9 ± 0.6	47.0 ± 0.6  (ring closure (ring of 4))
C.N=C/C(C=S)=C\F	17.9 ± 0.6	70.7 ± 0.6  (loss of methane)
C#N.CS/C=C/CF	12.8 ± 0.6	74.8 ± 0.6  (loss of hydrogen cyanide)
N/C=C(\CF)C1CS1	-2.6 ± 0.6	100.1 ± 0.6

* * *

Start: NC(S)=C=C=S.OCCN(O)S
NC(S)(C=C=S)SN(O)CCO	-17.4 ± 0.8	20.9 ± 0.8  (addition)
N/C(S)=C(/C=S)OCCN(O)S	-23.5 ± 0.8	63.2 ± 2.2  (addition)

* * *

Start: C[C@H]1[C@H]2NN2[C@]1(C)F
C[C@H]1C=[NH+][N-][C@]1(C)F	-15.2 ± 0.6	40.2 ± 2.1  (ring opening)
CC1=C(C)N2NC12.F	28.4 ± 0.6	67.7 ± 0.6  (loss of hydrogen fluoride)

* * *

Start: CCC(C)(F)C(C)(OC)OC
C/C=C(/C)C(C)(OC)OC.F	20.1 ± 0.8	60.2 ± 0.8  (loss of hydrogen fluoride)
CC[C@](C)(OC)[C@@](C)(F)OC	-1.9 ± 0.8	64.0 ± 0.8
C=O.CC[C@](C)(F)[C@@H](C)OC	13.7 ± 0.8	80.6 ± 0.8  (loss of formaldehyde)
CCC[C@](C)(F)[C@@](C)(O)OC	-12.7 ± 0.8	102.1 ± 0.8
C=C(F)CC.COC(C)OC	23.1 ± 0.8	113.4 ± 0.8

* * *

Start: CC(C)(C)/C(O)=C/C(=O)CC1CO1
CC(C)(C)C(=O)/C=C(\O)CC1CO1	0.6 ± 0.5	3.7 ± 0.5  ([1,5] hydrogen shift)
CC(=O)CC(=O)/C=C(\O)C(C)(C)C	-28.5 ± 0.5	62.5 ± 2.1
CC(C)(C)C(=O)C/C(O)=C\C1CO1	11.9 ± 0.5	77.6 ± 0.5
CC(C)C.O=C=CC(=O)CC1CO1	26.6 ± 0.5	99.8 ± 0.5

* * *

Start: C=C1OC[Si]1(O)CF
C=COC[Si](=O)CF	21.6 ± 0.6	58.1 ± 0.6
C=C(OC)[Si](=O)CF	17.2 ± 0.6	62.1 ± 0.6